Calculated start, saddle point and product (gas phase, electronic energies; machine-learned potential, ±0.5 kcal/mol)

C=CCOCOC → C=CC.COC=O (loss of propene)

Start (Å)
C -0.84 -0.93 0.02
O -1.12 0.46 -0.10
C 0.02 1.23 -0.37
O 0.95 1.21 0.67
C 0.47 1.83 1.84
C -0.48 -1.55 -1.29
C 0.70 -2.14 -1.53
H -0.03 -1.09 0.74
H -1.75 -1.37 0.41
H 0.55 0.86 -1.25
H -0.36 2.24 -0.54
H 1.25 1.75 2.59
H 0.25 2.89 1.66
H -0.44 1.34 2.20
H -1.23 -1.50 -2.07
H 1.46 -2.18 -0.76
H 0.93 -2.59 -2.48

Saddle point (Å), 46.1 kcal/mol above the start
C -1.19 -1.35 0.11
O -1.11 0.60 0.04
C 0.04 0.99 -0.35
O 1.09 0.98 0.58
C 0.78 1.73 1.75
C -0.73 -1.63 -1.16
C 0.60 -1.28 -1.43
H -0.51 -1.40 0.94
H -2.24 -1.42 0.35
H 0.50 0.09 -1.18
H 0.06 1.85 -1.01
H 1.65 1.65 2.41
H 0.61 2.78 1.50
H -0.10 1.33 2.25
H -1.44 -1.70 -1.98
H 1.33 -1.43 -0.64
H 0.98 -1.33 -2.44

Product (Å), -14.8 kcal/mol from the start
C -0.86 -1.58 0.10
O -1.58 2.11 0.25
C -0.50 1.82 -0.21
O 0.59 1.54 0.51
C 0.39 1.57 1.93
C -0.42 -1.52 -1.16
C 1.01 -1.32 -1.55
H -0.17 -1.49 0.93
H -1.90 -1.73 0.33
H 1.12 -0.42 -2.16
H -0.27 1.76 -1.27
H 1.33 1.28 2.36
H 0.10 2.57 2.24
H -0.40 0.87 2.20
H -1.14 -1.62 -1.96
H 1.64 -1.21 -0.67
H 1.37 -2.15 -2.14

Changing bonds at start, saddle and product (Å; atoms numbered as listed): C1-O2 1.43, 1.94, 3.77; C3-H10 1.09, 1.30, 3.39; C7-H10 3.01, 1.40, 1.09


COCOCC#N.O=[N+]=O → C=[O+]COCC#N.O=[NH+][O-] (hydrogen transfer between molecules)

Start (Å)
C -0.24 0.89 -2.28
O -0.40 0.55 -0.91
C -1.71 0.16 -0.64
O -1.79 -0.22 0.70
C -0.96 -1.30 1.02
C 0.40 -0.85 1.40
N 1.44 -0.51 1.76
H -0.89 1.73 -2.55
H -0.47 0.04 -2.93
H 0.79 1.18 -2.42
H -2.41 0.99 -0.76
H -2.00 -0.68 -1.29
H -1.38 -1.81 1.88
H -0.86 -2.01 0.20
O 2.97 1.29 3.11
N 3.52 0.55 2.48
O 4.14 -0.16 1.87

Saddle point (Å), 22.2 kcal/mol above the start
C 0.48 1.24 -1.06
O -0.44 1.26 -0.09
C -1.62 0.41 -0.22
O -1.96 -0.08 1.00
C -1.46 -1.37 1.33
C -0.01 -1.44 1.13
N 1.12 -1.45 0.89
H 0.19 0.75 -1.99
H 1.40 0.55 -0.69
H 0.96 2.21 -1.17
H -2.41 1.07 -0.56
H -1.39 -0.37 -0.96
H -1.70 -1.54 2.38
H -1.94 -2.14 0.72
O 2.83 0.89 0.87
N 2.78 0.28 -0.11
O 3.33 -0.43 -0.84

Product (Å), -19.1 kcal/mol from the start
C 0.32 1.78 -0.67
O -0.31 1.30 0.29
C -1.57 0.50 0.02
O -1.98 -0.01 1.19
C -1.49 -1.30 1.55
C -0.04 -1.40 1.33
N 1.08 -1.40 1.05
H -0.08 1.76 -1.68
H 2.37 -0.82 -0.21
H 1.17 2.40 -0.43
H -2.29 1.23 -0.33
H -1.28 -0.23 -0.74
H -1.72 -1.43 2.61
H -1.99 -2.08 0.97
O 1.71 0.42 -1.57
N 2.60 -0.33 -1.11
O 3.65 -0.54 -1.64

Changing bonds at start, saddle and product (Å; atoms numbered as listed): C1-H9 1.09, 1.21, 3.34; H9-N16 6.74, 1.52, 1.04